[3,3] sigmatropic shift: 6 computed examples (electronic energies, gas phase; machine-learned potential, ±0.6 kcal/mol)

reaction energy in kcal/mol
C=NCN(N)C#CCC>>C=NCC(=C=NN)CC  -17.3
COc1c[nH]oc1=S>>COC1(C=N)SC1=O  -18.6
CC#CCO/C(C)=C/S>>C=C=C(C)C(S)C(C)=O  -20.9
C=C=C(C)C(CN)N=C>>CC#CCC/N=C/CN  -4.3
C[C@@H]1N=NC(=O)[C@H]2OC=C21>>C[C@H]1C2=CO[C@H]2N1N=C=O  31.9
C=COC(C)(C)/C=N\C>>CC(C)=CN(C)CC=O  -9.2